Lowest calculated barriers found (gas phase, electronic energies; products apart; machine-learned potential)

# C#CC(C)(C=C=C)C(C)=N
→ C#C/C(C)=C/C=C.CC#N: Ea = 38.5 ± 0.7 kcal/mol, reaction energy -13.9 ± 0.7 kcal/mol
→ C#C/C(C)=C/C=C.C=C=N: Ea = 62.1 ± 0.8 kcal/mol, reaction energy +14.0 ± 0.7 kcal/mol
→ C=C=CC1(C)C(=C)N=C1C: Ea = 81.2 ± 2.1 kcal/mol, reaction energy -10.5 ± 0.7 kcal/mol
→ C#C[C@@]1(C)C(C)=N[C@@H]1C=C: Ea = 93.0 ± 0.7 kcal/mol, reaction energy -7.5 ± 0.7 kcal/mol